Isomers, calculated energies in kJ/mol (gas phase, no zero-point energy; best shapes found; ±3 kJ/mol)

CC[C@]1(C)C[C@@](O)(F)C(=N)S1 < CC[C@]1(S)CC(=N)[C@](O)(F)C1 < CC[C@@](C)(S)C[C@@](O)(F)C#N < CC[C@@H](CS)C[C@@](O)(F)C#N < CC[C@]1(C)C[C@@](O)(F)[C]NS1
0, 36, 67, 77, 219